Computed reactions, easiest found (gas phase, no zero-point energy; closed-shell steps only; machine-learned potential)

Reactant: COC1=CCCC1=S
Product: C=[O+]C1=C([S-])CCC1
Reaction energy: 38.0 ± 2.1 kcal/mol
Barrier: 59.6 ± 0.6 kcal/mol

Reactant: COC1=CCCC1=S
Product: COC1=CCC=C1S
Reaction energy: 3.5 ± 0.6 kcal/mol
Barrier: 64.1 ± 0.6 kcal/mol

Reactant: COC1=CCCC1=S
Product: COC1=C(S)CC=C1
Reaction energy: 7.3 ± 0.6 kcal/mol
Barrier: 68.4 ± 0.6 kcal/mol

Reactant: COC1=CCCC1=S
Product: COC12[C-]3CCC1[S+]32
Reaction energy: 62.4 ± 0.6 kcal/mol
Barrier: 73.8 ± 0.7 kcal/mol

Reactant: COC1=CCCC1=S
Product: CO/C=C/CC=C=S
Reaction energy: 29.8 ± 0.6 kcal/mol
Barrier: 80.3 ± 0.6 kcal/mol

Reactant: COC1=CCCC1=S
Product: C/C=C\C(=C=S)OC
Reaction energy: 32.3 ± 0.6 kcal/mol
Barrier: 101.3 ± 0.6 kcal/mol

Reactant: CC(C)=C(C)C(F)N=O
Product: C/C(=C/F)C(C)(C)N=O
Reaction energy: 1.1 ± 0.6 kcal/mol
Barrier: 26.6 ± 0.6 kcal/mol

Reactant: CC(C)=C(C)C(F)N=O
Product: CC(C)=C(C)/C(F)=[NH+]\[O-]
Reaction energy: -5.1 ± 0.6 kcal/mol
Barrier: 49.2 ± 0.7 kcal/mol

Reactant: CC(C)=C(C)C(F)N=O
Product: CC1C(F)=NOC1(C)C
Reaction energy: -29.7 ± 0.6 kcal/mol
Barrier: 60.5 ± 0.6 kcal/mol